Calculated start, saddle point and product (gas phase, electronic energies; ±3 kJ/mol)

CNCCCC(C)OC → C=CCCCNC.CO (loss of methanol)

26
reactant, positions in Å
C 3.710 1.520 -1.603
N 2.820 0.565 -0.965
C 1.425 0.962 -1.069
C 0.528 0.002 -0.311
C -0.943 0.373 -0.442
C -1.878 -0.488 0.391
C -1.798 -1.967 0.038
O -1.549 -0.249 1.753
C -2.509 -0.741 2.658
H 3.582 2.549 -1.242
H 4.745 1.223 -1.446
H 3.522 1.520 -2.676
H 3.062 0.486 0.014
H 1.157 0.955 -2.130
H 1.258 1.988 -0.709
H 0.709 -1.005 -0.688
H 0.803 0.005 0.747
H -1.085 1.412 -0.137
H -1.251 0.298 -1.487
H -2.907 -0.142 0.223
H -2.580 -2.539 0.532
H -0.833 -2.376 0.331
H -1.921 -2.098 -1.037
H -2.539 -1.832 2.676
H -2.229 -0.383 3.644
H -3.509 -0.366 2.411

26
transition state, 288 kJ/mol above the reactant
C 3.395 1.845 -1.884
N 2.652 0.761 -1.264
C 1.222 1.022 -1.234
C 0.482 -0.099 -0.528
C -1.018 0.151 -0.508
C -1.830 -0.892 0.194
C -1.519 -2.277 0.185
O -1.218 -0.690 1.987
C -2.270 -0.595 2.921
H 3.195 2.827 -1.435
H 4.462 1.643 -1.817
H 3.129 1.902 -2.940
H 2.979 0.628 -0.316
H 0.877 1.098 -2.269
H 0.985 1.984 -0.752
H 0.713 -1.037 -1.032
H 0.838 -0.185 0.500
H -1.227 1.125 -0.063
H -1.396 0.186 -1.537
H -2.855 -0.608 0.405
H -2.343 -2.972 0.263
H -1.140 -1.832 1.454
H -0.667 -2.610 -0.390
H -3.057 -1.330 2.709
H -1.891 -0.780 3.926
H -2.707 0.404 2.897

26
product, 60 kJ/mol relative to the reactant
C 3.321 1.680 -1.650
N 2.492 0.540 -1.296
C 1.077 0.869 -1.314
C 0.238 -0.320 -0.883
C -1.244 0.014 -0.874
C -2.154 -1.110 -0.480
C -1.775 -2.347 -0.152
O -0.668 -0.499 2.420
C -1.563 -0.091 3.439
H 3.127 2.570 -1.037
H 4.372 1.416 -1.556
H 3.135 1.946 -2.690
H 2.739 0.221 -0.368
H 0.813 1.156 -2.336
H 0.843 1.733 -0.672
H 0.437 -1.155 -1.558
H 0.548 -0.626 0.119
H -1.423 0.856 -0.197
H -1.550 0.368 -1.865
H -3.214 -0.876 -0.467
H -2.504 -3.099 0.107
H -1.164 -1.015 1.777
H -0.735 -2.642 -0.150
H -2.009 -0.943 3.955
H -0.986 0.483 4.159
H -2.361 0.544 3.049

Changing bonds at start, saddle and product (Å; atoms numbered as listed): C6–O8 1.42, 1.90, 3.31; C7–H22 1.09, 1.40, 2.42; O8–H22 2.66, 1.26, 0.96